Loss of carbon monoxide, calculated barrier and reaction energy (gas phase, no zero-point energy; products apart, ions in contact; closed-shell steps only; ±0.03 eV)

(barrier, reaction energy; eV)
- CCSC(C)(CC)OC=O → CCSC(C)(O)CC.[C-]#[O+]: 2.95, 0.30
- CCCP(Cl)C=O → CCCPCl.[C-]#[O+]: 2.48, 0.03
- C=C1C(=C=S)CC1(C)C=O → CC1=C(C)C(=C=S)C1.[C-]#[O+]: 2.08, 0.01
- COC[S+]1CC1OC(C)=O → COC[S+]1CC1OC.[C-]#[O+]: 3.58, 0.81